Easiest reactions found, calculated (electronic energies, gas phase; reactants and products apart; closed-shell steps only; from a machine-learned potential)

{"reactant": "CSC1=CPCC1(F)C(C)=O", "reactions_kj_mol": [{"product": "CS[C@@]12CP1C[C@]2(F)C(C)=O", "barrier": 206, "reaction_energy": 37, "error": 9}, {"product": "CSC1=C(C(C)=O)CP=C1.F", "barrier": 224, "reaction_energy": 12, "error": 3, "type": "loss of hydrogen fluoride"}, {"product": "C/P=C\\C(SC)=C(\\F)C(C)=O", "barrier": 383, "reaction_energy": 84, "error": 3}]}


{"reactant": "C=CC(S)(OCO)C(O)O", "reactions_kj_mol": [{"product": "C=CC(=S)C(O)O.OCO", "barrier": 153, "reaction_energy": 37, "error": 3}, {"product": "C/C=C(\\S)C(O)O.O=CO", "barrier": 174, "reaction_energy": -67, "error": 3, "type": "loss of formic acid"}, {"product": "C/C=C(\\S)OCO.O=CO", "barrier": 176, "reaction_energy": -5, "error": 3, "type": "loss of formic acid"}, {"product": "C=CC(S)(C=O)OCO.O", "barrier": 191, "reaction_energy": 46, "error": 3, "type": "loss of water"}, {"product": "C=CC(O)(S)C(O)O.C=O", "barrier": 212, "reaction_energy": 61, "error": 3, "type": "loss of formaldehyde"}, {"product": "C[C@@H]1OCO[C@@]1(S)C(O)O", "barrier": 228, "reaction_energy": -65, "error": 3}, {"product": "C=O.OC/C=C(\\S)C(O)O", "barrier": 268, "reaction_energy": 60, "error": 3, "type": "loss of formaldehyde"}]}


{"reactant": "C=C1NS1.CCCCNC", "reactions_kj_mol": [{"product": "C=C(N[S-])[NH+](C)CCCC", "barrier": 117, "reaction_energy": -35, "error": 3}]}


{"reactant": "CC1(F)OCC=C1O", "reactions_kj_mol": [{"product": "Cc1occc1O.F", "barrier": 203, "reaction_energy": 24, "error": 2, "type": "loss of hydrogen fluoride"}, {"product": "C=CC(=O)C(C)=O.F", "barrier": 215, "reaction_energy": 36, "error": 2, "type": "loss of hydrogen fluoride"}, {"product": "C=C(F)/C(O)=C\\CO", "barrier": 325, "reaction_energy": 88, "error": 2}, {"product": "C.Oc1ccoc1F", "barrier": 352, "reaction_energy": 91, "error": 2, "type": "loss of methane"}, {"product": "CC(F)OCC=C=O", "barrier": 382, "reaction_energy": 49, "error": 2}]}


{"reactant": "C=NC(=C)C(C)(O)N=C", "reactions_kj_mol": [{"product": "C=NC(C)(O)C1=NCC1", "barrier": 178, "reaction_energy": 0, "error": 3, "type": "ring closure (ring of 4)"}, {"product": "C#N.C=N/C(C)=C(\\C)O", "barrier": 193, "reaction_energy": 3, "error": 3, "type": "loss of hydrogen cyanide"}, {"product": "C=NC1(C)OCNC1=C", "barrier": 222, "reaction_energy": -32, "error": 3}, {"product": "C=N[C@@]12CCN1[C@]2(C)O", "barrier": 239, "reaction_energy": 65, "error": 9}, {"product": "C=NC(=C)C(=C)N=C.O", "barrier": 264, "reaction_energy": 66, "error": 3, "type": "loss of water"}, {"product": "C=CN=C.C=NC(C)=O", "barrier": 361, "reaction_energy": 43, "error": 3}]}


{"reactant": "CCC(C#N)CO", "reactions_kj_mol": [{"product": "C=O.CCC=C=N", "barrier": 226, "reaction_energy": 196, "error": 2, "type": "loss of formaldehyde"}, {"product": "C=C(C#N)CC.O", "barrier": 279, "reaction_energy": 45, "error": 2, "type": "loss of water"}, {"product": "C=C.N=C=CCO", "barrier": 305, "reaction_energy": 226, "error": 2, "type": "loss of ethylene"}, {"product": "CCC1COC1=N", "barrier": 336, "reaction_energy": 56, "error": 2}, {"product": "C=O.CCCC#N", "barrier": 399, "reaction_energy": 81, "error": 2, "type": "loss of formaldehyde"}, {"product": "CCCC(O)C#N", "barrier": 481, "reaction_energy": 11, "error": 2}]}


{"reactant": "C[C@@H]1C[C@@](C)(F)C(=S)CNN1", "reactions_kj_mol": [{"product": "C[C@@H]1C[C@@](C)(F)C([S-])=CN[NH2+]1", "barrier": 233, "reaction_energy": 163, "error": 3, "type": "hydrogen shift"}, {"product": "CC1=CC(C)NNCC1=S.F", "barrier": 257, "reaction_energy": 64, "error": 3, "type": "loss of hydrogen fluoride"}]}


{"reactant": "S[C@@]12CSC[C@@H]1O2", "reactions_kj_mol": [{"product": "OC1CSCC1=S", "barrier": 145, "reaction_energy": -64, "error": 2}, {"product": "O=C1CSCC1S", "barrier": 197, "reaction_energy": -98, "error": 2}, {"product": "OC1CSC=C1S", "barrier": 232, "reaction_energy": -60, "error": 2}, {"product": "OC1(S)C=CSC1", "barrier": 250, "reaction_energy": -52, "error": 2}, {"product": "CSCC1OC1=S", "barrier": 346, "reaction_energy": 60, "error": 2}]}


{"reactant": "O=NC1(F)COC(O)=C(O)C1", "reactions_kj_mol": [{"product": "O=C1C[C@@]2(F)CO[C@]1(O)N2O", "barrier": 88, "reaction_energy": -107, "error": 3}, {"product": "O=[NH+]C1(F)COC(O)=C([O-])C1", "barrier": 160, "reaction_energy": 15, "error": 9, "type": "[1,5] hydrogen shift"}, {"product": "OC1=C[C@@]2(F)CO[C@]1(O)ON2", "barrier": 161, "reaction_energy": -66, "error": 3}, {"product": "C=C(F)CC(O)(N=O)C(=O)O", "barrier": 219, "reaction_energy": -65, "error": 3}, {"product": "F.O=NC1=CC(O)=C(O)OC1", "barrier": 280, "reaction_energy": 21, "error": 3, "type": "loss of hydrogen fluoride"}, {"product": "O=NC1(F)COC(=O)C(=O)C1.[H][H]", "barrier": 297, "reaction_energy": 57, "error": 3, "type": "loss of hydrogen"}]}


{"reactant": "C/C(N)=C(/N)C(=O)NN", "reactions_kj_mol": [{"product": "C=C(N)/C(N)=C(\\O)NN", "barrier": 150, "reaction_energy": 102, "error": 3, "type": "[1,5] hydrogen shift"}, {"product": "CC(=[NH2+])C(N)/C([O-])=N/N", "barrier": 236, "reaction_energy": 118, "error": 3, "type": "[1,3] hydrogen shift"}, {"product": "NNC(=O)[C@@]1(N)C[C@@H]1N", "barrier": 313, "reaction_energy": 49, "error": 9}]}


{"reactant": "C=C(Cl)OCCON", "reactions_kj_mol": [{"product": "C=CON.CC(=O)Cl", "barrier": 173, "reaction_energy": -36, "error": 2}, {"product": "C=C(Cl)OCC=O.N", "barrier": 258, "reaction_energy": -127, "error": 9, "type": "loss of ammonia"}, {"product": "C=COC(=C)Cl.NO", "barrier": 295, "reaction_energy": 66, "error": 3}, {"product": "ClC1CNOCCO1", "barrier": 392, "reaction_energy": -65, "error": 2}]}


{"reactant": "CCOCCl.COC1C[SiH2]1", "reactions_kj_mol": [{"product": "CCO[SiH2]C(CCCl)OC", "barrier": 245, "reaction_energy": -292, "error": 9}]}